Calculated relative energies of isomers, kcal/mol (gas phase, electronic energies; best shapes found; ±0.6 kcal/mol)

CC1(C)CCCSC1 < CCCC(C)(C)C=S < C=CCC(C)(C)CS ≈ CSCCC=C(C)C
0, 19, 21, 21

---

CC(=O)/C(O)=C(\C)N(N)C=O < C=C(C(=O)C(C)O)N(N)C=O < C/C(=C(\[O-])C(C)O)[N+](=N)C=O
0, 8, 32

---

CC[C@@]1(F)C[C@H](CN)[C@@H](C)O1 < CC[C@]1(C)O[C@H](C)[C@]1(F)CN < C=C(CC)O[C@H](C)[C@H](F)CN
0, 23, 26

---

NC(O)/C=C/C=S ≈ NC(C=O)/C=C/S < N[C@H]1[C@H](O)[C@H]1C=S < N[C@@H]1/C(=C/S)[C@H]1O < O[C@H]1[C@@H]2N[C@@H](S)[C@H]12
0, 0, 14, 29, 30

---

C#CC(C)(O)/C(C)=C\C=O < C#CC1(C)OOCC=C1C < C=C1[C@@]2(C)C=COO[C@@]12C
0, 53, 58

---

NCCC(=O)C(=O)CB(O)O < NCCC1(O)OB(O)CC1=O < NC/C=C(\O)C(=O)CB(O)O < O=C(CB(O)O)C1(O)CCN1
0, 6, 8, 17